Calculated reactions and barriers (gas phase, electronic energies; reactants and products apart; closed-shell steps only)

reactant: CC(=O)CCC[CH2:1][O:2][N+:3](=O)[O-:4]
product: CC(=O)CCC[CH:1]=[O:2].O=[N:3][OH:4]
bonds: broken C1–H5, O2–N3; formed O4–H5
reaction energy: -82 ± 3 kJ/mol
barrier: 193 ± 4 kJ/mol

reactant: CC(=O)CC[CH2:2][CH2:1][O:3][N+:4](=O)[O-:5]
product: CC(=O)CC[CH2:2][O:3][CH2:1][O:5][N:4]=O
bonds: broken C1–C2, O3–N4; formed C1–O5, C2–O3
reaction energy: -81 ± 3 kJ/mol
barrier: 327 ± 3 kJ/mol

* * *

reactant: N#CCCCCC(N=[N+]=[N-:2])=[O:1]
product: N#CCCCCc1nn[n:2][o:1]1
bonds: formed O1–N2
reaction energy: 57 ± 3 kJ/mol
barrier: 84 ± 3 kJ/mol

reactant: N#CCCC[CH2:1][C:2](=O)[N:3]=[N+:4]=[N-]
product: N#CCCC[CH2:1][N:3]=[C:2]=O.N#[N:4]
bonds: broken C1–C2, N3–N4; formed C1–N3
reaction energy: -215 ± 3 kJ/mol
barrier: 120 ± 3 kJ/mol

reactant: N#CCCC[CH2:1][C:2](=O)[N:3]=[N+]=[N-:4]
product: N#CCCC[CH:1]=[C:2]=O.[N+](=[N-:3])=[NH:4]
bonds: broken C1–H5, C2–N3; formed N4–H5
reaction energy: 152 ± 3 kJ/mol
barrier: 253 ± 3 kJ/mol

reactant: N#CCCC[CH2:1][C:2](=O)N=[N+]=[N-:3]
product: N#CCCC[CH2:1]/[N:3]=N\N=[C:2]=O
bonds: broken C1–C2; formed C1–N3
reaction energy: 77 ± 3 kJ/mol
barrier: 321 ± 3 kJ/mol

* * *

reactant: C/[N:1]=C/c1occ[cH:2]1.[SiH4:3]
product: C[N:1](/C=C1/OC=C[CH2:2]1)[SiH3:3]
bonds: broken Si3–H4; formed N1–Si3, C2–H4
reaction energy: -67 ± 3 kJ/mol
barrier: 147 ± 3 kJ/mol

reactant: C/[N:1]=C/c1occ[cH:2]1.[SiH4:3]
product: C[NH:1]/C=C1/OC=C[CH:2]1[SiH3:3]
bonds: broken Si3–H4; formed N1–H4, C2–Si3
reaction energy: -20 ± 3 kJ/mol
barrier: 148 ± 3 kJ/mol

reactant: C/N=C/[c:1]1cc[cH:2]o1.[SiH4:3]
product: C/N=C/[C:1]1([SiH3:3])C=C[CH2:2]O1
bonds: broken Si3–H4; formed C1–Si3, C2–H4
reaction energy: -17 ± 3 kJ/mol
barrier: 162 ± 3 kJ/mol

reactant: C/[N:1]=C/c1ccco1.[SiH4:2]
product: C[NH+:1]([CH-]c1ccco1)[SiH3:2]
bonds: broken Si2–H3; formed N1–Si2, N1–H3
reaction energy: 104 ± 3 kJ/mol
barrier: 169 ± 9 kJ/mol

reactant: C/[N:2]=[CH:1]/c1ccco1.[SiH4:3]
product: C[N:2]([CH2:1]c1ccco1)[SiH3:3]
bonds: broken Si3–H4; formed C1–H4, N2–Si3
reaction energy: -127 ± 3 kJ/mol
barrier: 209 ± 3 kJ/mol